Computed reactant, transition state and product (gas phase, electronic energies; ±0.6 kcal/mol)

CC1=C[C@@H]2O[C@]12S → CC1=CC(O)C1=S

Reactant (Å):
C 0.00 1.98 -0.06
C 0.27 0.55 0.19
C 1.31 -0.20 0.60
C 0.60 -1.50 0.27
O 0.21 -1.45 -1.15
C -0.54 -0.71 -0.17
S -2.29 -0.86 -0.04
H 0.84 2.59 0.26
H -0.89 2.31 0.48
H -0.17 2.15 -1.12
H 2.33 0.03 0.87
H 0.63 -2.47 0.73
H -2.31 -2.19 -0.20

Transition state (Å), 11.8 kcal/mol above it:
C -0.09 2.00 0.11
C 0.20 0.55 0.23
C 1.32 -0.21 0.46
C 0.59 -1.53 0.13
O 0.63 -1.77 -1.19
C -0.61 -0.62 0.00
S -2.25 -0.81 -0.41
H 0.77 2.59 0.39
H -0.93 2.28 0.75
H -0.37 2.24 -0.91
H 2.37 0.03 0.52
H 0.62 -2.36 0.84
H -2.28 -2.14 -0.25

Product (Å), at -37.7 kcal/mol:
C -0.09 2.11 0.30
C 0.06 0.64 0.21
C 1.07 -0.26 0.35
C 0.19 -1.47 0.15
O 0.55 -2.27 -0.95
C -0.90 -0.42 -0.10
S -2.42 -0.50 -0.64
H 0.88 2.60 0.40
H -0.70 2.37 1.16
H -0.59 2.48 -0.58
H 2.13 -0.16 0.52
H 0.02 -2.07 1.04
H -0.22 -2.80 -1.19

Bond lengths, start to saddle to product (Å; atoms in order): O5-C6 1.44, 2.07, 2.50; S7-H13 1.34, 1.34, 3.24; O5-H13 2.79, 3.08, 0.96


CC(=O)[O-].CS(=O)(=O)C1=CC1 → CC(=O)OC1CC1=S(C)(=O)[O-] (addition)

Reactant (Å):
C 0.78 1.31 -1.00
C 0.85 0.32 -1.83
C 2.13 0.65 -1.12
S -0.09 -0.99 -2.44
C -0.18 -2.01 -1.00
O -1.40 -0.52 -2.77
O 0.66 -1.70 -3.44
H 0.20 1.95 -0.33
H 2.45 0.04 -0.28
H 2.93 1.12 -1.69
H -0.88 -2.80 -1.23
H -0.51 -1.39 -0.15
H 0.81 -2.41 -0.80
C -1.45 0.71 3.16
C -0.62 0.97 1.90
O -0.62 2.16 1.48
O -0.00 -0.01 1.40
H -1.58 -0.36 3.32
H -0.94 1.14 4.01
H -2.42 1.20 3.07

Transition state (Å), 6.2 kcal/mol above it:
C 0.65 1.16 -0.80
C 0.71 0.20 -1.75
C 1.97 0.45 -0.98
S -0.19 -1.13 -2.24
C -0.30 -2.16 -0.79
O -1.54 -0.73 -2.56
O 0.54 -1.90 -3.22
H 0.27 2.14 -0.61
H 2.24 -0.18 -0.13
H 2.80 0.92 -1.49
H -0.89 -3.03 -1.07
H -0.76 -1.57 0.00
H 0.71 -2.45 -0.51
C -1.20 0.86 2.86
C -0.44 1.41 1.66
O -0.39 2.63 1.50
O 0.08 0.51 0.90
H -1.21 -0.23 2.87
H -0.74 1.23 3.78
H -2.22 1.24 2.84

Product (Å), at -2.6 kcal/mol:
C 0.33 1.18 -0.73
C 0.48 0.30 -1.88
C 1.66 0.54 -0.98
S -0.24 -1.18 -2.10
C -0.20 -2.17 -0.60
O -1.66 -1.01 -2.36
O 0.53 -1.98 -3.03
H 0.16 2.25 -0.83
H 1.94 -0.19 -0.21
H 2.50 1.13 -1.34
H -0.61 -3.15 -0.85
H -0.79 -1.68 0.17
H 0.84 -2.29 -0.27
C -1.03 0.87 2.69
C -0.20 1.43 1.57
O 0.50 2.41 1.68
O -0.36 0.71 0.47
H -0.95 -0.21 2.73
H -0.72 1.31 3.63
H -2.08 1.12 2.50

Changing bonds at start, saddle and product (Å; atoms numbered as listed): C1-O17 2.85, 1.91, 1.46